Lowest calculated barriers found (gas phase, electronic energies; ±0.7 kcal/mol)

Reactant: C=C[C@]1(CC)[SiH2][C@]1(C)N
Product: C/C=C(/CC)[SiH2]C(C)=N
Reaction energy: -25 kcal/mol
Barrier: 16 kcal/mol

Reactant: C=C[C@]1(CC)[SiH2][C@]1(C)N
Product: C=C(N)[SiH2]/C(=C\C)CC
Reaction energy: -24 kcal/mol
Barrier: 27 kcal/mol

Reactant: C=C[C@]1(CC)[SiH2][C@]1(C)N
Product: C/C=C(\CC)[SiH2]C(C)=N
Reaction energy: -25 kcal/mol
Barrier: 28 kcal/mol

Reactant: C=C[C@]1(CC)[SiH2][C@]1(C)N
Product: CCC1=CC[SiH2]C1(C)N
Reaction energy: -36 kcal/mol
Barrier: 38 kcal/mol

Reactant: C=C1C[C@H](O)[C@@]1(C=O)CF
Product: C/C(CC=O)=C(\C=O)CF
Reaction energy: -14 kcal/mol
Barrier: 42 kcal/mol

Reactant: C=C1C[C@H](O)[C@@]1(C=O)CF
Product: C=C1C[C@@H]2O[C@H](O)[C@]12CF
Reaction energy: 12 kcal/mol
Barrier: 58 kcal/mol

Reactant: C=C1C[C@H](O)[C@@]1(C=O)CF
Product: C=C(CC=O)C(C=O)CF
Reaction energy: -9 kcal/mol
Barrier: 79 kcal/mol

Reactant: C=C1C[C@H](O)[C@@]1(C=O)CF
Product: C=C(C)C(C=O)(C=O)CF
Reaction energy: -9 kcal/mol
Barrier: 81 kcal/mol